F/C=C\CCl with 10 partners: lowest computed barriers found (gas phase, no zero-point energy; reactants and products apart; from a machine-learned potential, ±0.6 kcal/mol)

| partner | products | barrier (kcal/mol) | reaction energy (kcal/mol) |
|---|---|---|---|
| cyclopentadiene | F[C@H]1[C@@H](CCl)[C@H]2C=C[C@@H]1C2 | 19 | -31 |
| hydroxyborane | OBC(CF)CCl | 19 | -34 |
| performic acid | F[C@H]1O[C@H]1CCl.O=CO | 19 | -54 |
| hydrazoic acid | F[C@H]1NN=N[C@H]1CCl | 21 | -31 |
| hydroxylamine | C=CC(F)NO.Cl | 23 | -8 |
| 1,3-butadiene | F[C@H]1CC=CC[C@H]1CCl | 28 | -48 |
| 2-methoxybutadiene | COC1=CC[C@H](F)[C@H](CCl)C1 | 30 | -48 |
| hydrogen fluoride | Cl.F/C=C\CF | 46 | +6 |
| methanethiol | CSC/C=C\F.Cl | 47 | -7 |
| ethanol | CCOC/C=C\F.Cl | 48 | +2 |